Calculated reactions (gas phase, electronic energies; products apart; closed-shell steps only; machine-learned potential)

reactant: CSC(=[CH2:1])[S:2][CH2:3][CH3:4]
product: CSC([CH3:1])=[S:2].[CH2:3]=[CH2:4]
bonds: broken S2-C3, C4-H5; formed C1-H5
barrier: 1.88 ± 0.02 eV
reaction energy: 0.60 ± 0.02 eV

reactant: CSC(=[CH2:1])[S:2][CH2:3]C
product: CSC([CH2:1][CH2:3]C)=[S:2]
bonds: broken S2-C3; formed C1-C3
barrier: 3.08 ± 0.09 eV
reaction energy: -0.55 ± 0.02 eV

reactant: C=C(SC)[S:1][CH2:2][CH3:3]
product: C=C(SC)[SH:1].[CH2:2]=[CH2:3]
bonds: broken S1-C2, C3-H4; formed S1-H4
barrier: 3.20 ± 0.09 eV
reaction energy: 1.14 ± 0.02 eV

reactant: CCSC(=[CH2:1])[S:2][CH3:3]
product: CCSC([CH2:1][CH3:3])=[S:2]
bonds: broken S2-C3; formed C1-C3
barrier: 3.24 ± 0.09 eV
reaction energy: -0.56 ± 0.02 eV

reactant: CCS[C:2](=[CH2:1])[S:3]C
product: CCS[C:2]#[CH:1].C[SH:3]
bonds: broken C1-H4, C2-S3; formed S3-H4
barrier: 3.58 ± 0.09 eV
reaction energy: 1.68 ± 0.02 eV


reactant: C[C:1]1([OH:2])C(Cl)=NC[CH2:3]1
product: C[C:1]1=[CH:3]CN=C1Cl.[OH2:2]
bonds: broken C1-O2, C3-H4; formed O2-H4
barrier: 2.98 ± 0.02 eV
reaction energy: 0.36 ± 0.02 eV

reactant: ClC1=NCC[C:2]1([CH3:1])[OH:3]
product: ClC1=NCC[C:2]1=[CH2:1].[OH2:3]
bonds: broken C1-H4, C2-O3; formed O3-H4
barrier: 3.03 ± 0.02 eV
reaction energy: 0.59 ± 0.02 eV

reactant: C[C:1]1([OH:2])C[CH2:3]N=C1Cl
product: C[C:1]1=C(Cl)N=[CH:3]C1.[OH2:2]
bonds: broken C1-O2, C3-H4; formed O2-H4
barrier: 3.03 ± 0.02 eV
reaction energy: 0.56 ± 0.02 eV

reactant: CC1([OH:1])CC[N:2]=[C:3]1Cl
product: C[C@@]12CC[NH:2][C@:3]1(Cl)[O:1]2
bonds: broken O1-H4; formed O1-C3, N2-H4
barrier: 3.20 ± 0.02 eV
reaction energy: 0.66 ± 0.02 eV

reactant: O[C:2]1([CH3:1])C[CH2:3]N=C1Cl
product: O[C:2]1=C(Cl)N=[CH:3]C1.[CH4:1]
bonds: broken C1-C2, C3-H4; formed C1-H4
barrier: 3.34 ± 0.03 eV
reaction energy: 0.93 ± 0.02 eV

reactant: C[C:1]1([OH:2])CCN=[C:3]1Cl
product: C[C:1](CC/N=[CH:3]/Cl)=[O:2]
bonds: broken C1-C3, O2-H4; formed C3-H4
barrier: 3.39 ± 0.03 eV
reaction energy: 0.45 ± 0.02 eV


reactant: C[C@H]1CC[C@:3]1(Br)[S:2][NH:1]C
product: CC1CC[C:3]1(Br)[NH+:1](C)[S-:2]
bonds: broken S2-C3; formed N1-C3
barrier: 2.50 ± 0.09 eV
reaction energy: 0.68 ± 0.03 eV

reactant: CNS[C@@:1]1(Br)[CH2:2][CH2:3][C@@H:4]1C
product: CNS[C:1](Br)=[CH2:2].C[CH:4]=[CH2:3]
bonds: broken C1-C4, C2-C3
barrier: 3.13 ± 0.09 eV
reaction energy: 1.12 ± 0.03 eV

reactant: CNS[C@@]1(Br)[CH2:1][CH2:2][C@@H:3]1C
product: CNSC(Br)([CH:1]=[CH2:2])[CH2:3]C
bonds: broken C1-H4, C2-C3; formed C3-H4
barrier: 3.49 ± 0.03 eV
reaction energy: 0.01 ± 0.03 eV


reactant: C[N+:3](C)([C:1]1=C[CH2:2]1)[C-:4](Cl)Cl
product: C1=[C:1]=[CH:2]1.C[N:3](C)[CH:4](Cl)Cl
bonds: broken C1-N3, C2-H5; formed H5-C4
barrier: 1.45 ± 0.03 eV
reaction energy: -0.44 ± 0.03 eV

reactant: C[N+:2](C)([C:1]1=CC1)[C-:3](Cl)Cl
product: C[N:2](C)[C:3](Cl)(Cl)[C:1]1=CC1
bonds: broken C1-N2; formed C1-C3
barrier: 1.65 ± 0.03 eV
reaction energy: -2.45 ± 0.03 eV

reactant: C[N+](C)([C:2]1=[CH:1]C1)[C-:3](Cl)[Cl:4]
product: C[N+]1(C)[C@@:2]2(C[C@H:1]2[Cl:4])[C-:3]1Cl
bonds: broken C3-Cl4; formed C1-Cl4, C2-C3
barrier: 1.77 ± 0.03 eV
reaction energy: -1.01 ± 0.03 eV

reactant: C[N+:2](C)([C:1]1=CC1)[C-:3](Cl)[Cl:4]
product: C1=[C:1]([Cl:4])C1.C[N:2](C)[C:3]Cl
bonds: broken C1-N2, C3-Cl4; formed C1-Cl4
barrier: 2.01 ± 0.03 eV
reaction energy: -0.45 ± 0.03 eV


reactant: Cl/C=N/C([CH2:3][CH2:2][NH2:1])=[O:4]
product: Cl/C=N/C(=[CH2:3])[OH:4].[NH:1]=[CH2:2]
bonds: broken N1-H5, C2-C3; formed O4-H5
barrier: 2.22 ± 0.02 eV
reaction energy: 1.61 ± 0.02 eV

reactant: NC[CH2:1]C(/N=C/Cl)=[O:2]
product: NC/[CH:1]=C(\N=C\Cl)[OH:2]
bonds: broken C1-H3; formed O2-H3
barrier: 3.18 ± 0.03 eV
reaction energy: 0.71 ± 0.02 eV


reactant: OCN(O)C[C:1]#C[O:2][CH2:3][PH2:4]
product: OCN(O)C[CH:1]=C=[O:2].[CH2:3]=[PH:4]
bonds: broken O2-C3, P4-H5; formed C1-H5
barrier: 1.06 ± 0.03 eV
reaction energy: -0.74 ± 0.03 eV

reactant: O[CH2:1][N:2](O)[CH2:3]C#[C:4]OCP
product: O/[CH:1]=[N:2]\O.PCO[CH:4]=C=[CH2:3]
bonds: broken C1-H5, N2-C3; formed C4-H5
barrier: 2.04 ± 0.03 eV
reaction energy: -0.29 ± 0.03 eV

reactant: OC[N:1]([OH:2])[CH2:3]C#COCP
product: OC/[N:1]=[CH:3]\C#COCP.[OH2:2]
bonds: broken N1-O2, C3-H4; formed O2-H4
barrier: 2.47 ± 0.03 eV
reaction energy: -1.05 ± 0.03 eV

reactant: OC[N:1]([OH:2])[CH2:3]C#COCP
product: OC/[N:1]=[CH:3]/C#COCP.[OH2:2]
bonds: broken N1-O2, C3-H4; formed O2-H4
barrier: 2.86 ± 0.03 eV
reaction energy: -1.01 ± 0.03 eV